[4+2] cycloaddition: 6 computed examples (gas phase, no zero-point energy; relative to separate molecules; from a machine-learned potential, ±0.7 kcal/mol)

barrier, reaction energy in kcal/mol
- O=C=COC(F)(F)F.c1cc[nH]c1 → FC(F)(F)O/C=C1\O[C@@H]2C=C[C@H]1N2: 6.8, -2.7
- C=CC(=C)C.NCC=C=O → CC1=CCC(=O)C(CN)C1: 33.0, -49.7
- C=COC.O=C=Cc1ccncc1 → CO[C@@H]1C[C@@H]2C=N[C@H]1C=C2C=C=O: 33.4, -2.9
- CC(=O)O.N#CC=C=O → CC1(O)N=C=CC(=O)O1: 33.4, 30.5
- O=C=CCl.c1ccncc1 → O=C1[C@@H]2C=C[C@@H](C=N2)[C@@H]1Cl: 37.4, -14.7
- C=C/C=C/OC.O=C=Cc1ccccc1 → CO/C=C/[C@@H]1C[C@H]2C=C[C@]1(C=C=O)C=C2: 37.5, 8.4